[1,3] hydrogen shift, calculated barrier and reaction energy (electronic energies, gas phase; closed-shell steps only; machine-learned potential, ±0.6 kcal/mol)

(barrier, reaction energy; kcal/mol)
CCN(C(C)C)C(O)S → CC[NH+](C(C)C)C(O)[S-]: 23, 6
C/C(S)=N\C(=S)C(C)C → CC(=S)NC(=S)C(C)C: 26, -9
OCC[CH+]/C=C\Cl → [OH2+]C/C=C\C=C/Cl: 28, 3
CCCC(O)(F)NCS → CCCC(O)(F)[NH2+]C[S-]: 37, 19
OC=C=C(O)CO → O=C(/C=C\O)CO: 37, -40
OC=C=C(O)CO → O=C(/C=C/O)CO: 39, -32
CC1(C)OCN=C(CO)C1=O → CC1(C)OCN/C(=C/O)C1=O: 73, 0